[R]COP(=O)(O)OC: calculated barriers against R (electronic energies, gas phase; closed-shell steps only; lowest routes found; ±0.03 eV)

R = hydroxy: COP(=O)(O)OCO → OCOP1(O)(O)CO1

| R | barrier (eV) | reaction energy (eV) |
|---|---|---|
| 2-oxopropyl | 2.77 | +1.80 |
| methoxymethyl | 2.81 | +1.86 |
| isopropyl | 2.87 | +2.11 |
| H | 2.89 | +2.05 |
| difluoromethyl | 2.93 | +2.02 |
| acetyl | 2.99 | +2.01 |
| acetamido | 3.06 | +2.01 |
| amino | 3.07 | +2.23 |
| hydroxy | 3.13 | +2.17 |